Easiest reactions found, calculated (electronic energies, gas phase; products apart; closed-shell steps only; machine-learned potential)

From OCCC(F)OC(F)(F)F
- OC(F)(F)F.OC/C=C/F: barrier 267 ± 3 kJ/mol   ΔE 91 ± 3 kJ/mol
- F.OC/C=C/OC(F)(F)F: barrier 273 ± 3 kJ/mol   ΔE 83 ± 3 kJ/mol  (loss of hydrogen fluoride)
- C=CC(F)OC(F)(F)F.O: barrier 284 ± 3 kJ/mol   ΔE 61 ± 3 kJ/mol  (loss of water)
- O=C(F)F.OCCC(F)F: barrier 295 ± 3 kJ/mol   ΔE 34 ± 3 kJ/mol
- C=O.CC(F)OC(F)(F)F: barrier 406 ± 3 kJ/mol   ΔE 73 ± 3 kJ/mol  (loss of formaldehyde)
- FC(F)(F)F.O=CCCO: barrier 434 ± 3 kJ/mol   ΔE 41 ± 3 kJ/mol
- FC(F)F.O=C(F)CCO: barrier 525 ± 3 kJ/mol   ΔE 3 ± 3 kJ/mol

From CC(=O)NC(F)COc1ccccc1
- C/C(O)=N\C(F)COc1ccccc1: barrier 196 ± 4 kJ/mol   ΔE 55 ± 4 kJ/mol  ([1,3] hydrogen shift)
- CC(=O)/N=C/COc1ccccc1.F: barrier 245 ± 4 kJ/mol   ΔE 102 ± 4 kJ/mol  (loss of hydrogen fluoride)
- CC(=O)N1[C@@H](F)CO[C@]12C=CC=CC2: barrier 303 ± 4 kJ/mol   ΔE 95 ± 4 kJ/mol
- C[C]O.N=C(F)COc1ccccc1: barrier 446 ± 4 kJ/mol   ΔE 351 ± 4 kJ/mol

From NC(F)Cc1ccc(C(F)(F)F)cc1
- C=C1C=CC(C(F)(F)F)=CC1.N=CF: barrier 308 ± 4 kJ/mol   ΔE 219 ± 4 kJ/mol
- F/C=C/c1ccc(C(F)(F)F)cc1.N: barrier 308 ± 4 kJ/mol   ΔE 105 ± 4 kJ/mol  (loss of ammonia)
- Cc1ccc(C(F)(F)F)cc1.N=CF: barrier 439 ± 4 kJ/mol   ΔE 88 ± 4 kJ/mol

From CC#CCC(F)c1ccccc1
- C=C=C(C)C1C=CC=C/C1=C/F: barrier 230 ± 4 kJ/mol   ΔE 138 ± 4 kJ/mol  ([3,3] sigmatropic shift)
- CC1=C2C[C@@H](F)C3=C[C@@H]1C=C[C@H]32: barrier 310 ± 4 kJ/mol   ΔE 213 ± 4 kJ/mol

From COC(C)F
- C=COC.F: barrier 226 ± 1 kJ/mol   ΔE 86 ± 1 kJ/mol  (loss of hydrogen fluoride)
- C=CF.CO: barrier 326 ± 2 kJ/mol   ΔE 121 ± 1 kJ/mol  (loss of methanol)
- CC=O.CF: barrier 344 ± 2 kJ/mol   ΔE 64 ± 1 kJ/mol  (loss of fluoromethane)
- COCCF: barrier 389 ± 2 kJ/mol   ΔE 56 ± 2 kJ/mol
- C=O.CCF: barrier 396 ± 1 kJ/mol   ΔE 84 ± 2 kJ/mol  (loss of formaldehyde)
- C.CC(=O)F: barrier 446 ± 2 kJ/mol   ΔE -46 ± 2 kJ/mol  (loss of methane)

From FC(COC(F)(F)F)c1ccc(Cl)cc1
- F.FC(F)(F)O/C=C/c1ccc(Cl)cc1: barrier 271 ± 4 kJ/mol   ΔE 46 ± 4 kJ/mol  (loss of hydrogen fluoride)

From C=CCC(F)c1ccncc1
- C=C/C=C/c1ccncc1.F: barrier 248 ± 3 kJ/mol   ΔE 25 ± 3 kJ/mol  (loss of hydrogen fluoride)
- F[C@@H]1C[C@H]2C[C@@H]3C=N[C@H]2C=C13: barrier 298 ± 3 kJ/mol   ΔE 232 ± 3 kJ/mol
- F[C@@H]1C=CC[C@@H]2CN=CC=C21: barrier 448 ± 3 kJ/mol   ΔE 46 ± 3 kJ/mol

From CSC(F)CC(C)=O
- CS/C=C/C(C)=O.F: barrier 216 ± 2 kJ/mol   ΔE 41 ± 2 kJ/mol  (loss of hydrogen fluoride)
- CS/C=C\C(C)=O.F: barrier 247 ± 2 kJ/mol   ΔE 39 ± 2 kJ/mol  (loss of hydrogen fluoride)
- CSC(F)/C=C(\C)O: barrier 274 ± 2 kJ/mol   ΔE 46 ± 2 kJ/mol  ([1,3] hydrogen shift)
- C=C(O)CC(F)SC: barrier 302 ± 2 kJ/mol   ΔE 46 ± 2 kJ/mol  ([1,3] hydrogen shift)
- CC(=O)CC=S.CF: barrier 354 ± 3 kJ/mol   ΔE 109 ± 2 kJ/mol  (loss of fluoromethane)
- C=C=O.CSC(C)F: barrier 400 ± 2 kJ/mol   ΔE 110 ± 2 kJ/mol  (loss of ketene)

From COC(=O)C(F)CC(C)=O
- CO[C@@]1(O)OC(C)=C[C@H]1F: barrier 200 ± 3 kJ/mol   ΔE 69 ± 3 kJ/mol
- C=C1C[C@@H](F)[C@](O)(OC)O1: barrier 226 ± 3 kJ/mol   ΔE 66 ± 3 kJ/mol
- COC1=C(F)CC(C)(O)O1: barrier 234 ± 3 kJ/mol   ΔE 120 ± 3 kJ/mol
- C=C(O)CC(F)C(=O)OC: barrier 293 ± 3 kJ/mol   ΔE 49 ± 3 kJ/mol  ([1,3] hydrogen shift)
- CO[C@@]1(O)CC(=O)C[C@@H]1F: barrier 316 ± 3 kJ/mol   ΔE 27 ± 3 kJ/mol
- CC(=O)CC(F)=C=O.CO: barrier 346 ± 3 kJ/mol   ΔE 232 ± 3 kJ/mol  (loss of methanol)

From C=CCC(F)C=O
- C=CCO/C=C/F: barrier 208 ± 2 kJ/mol   ΔE 94 ± 2 kJ/mol  ([3,3] sigmatropic shift)
- C=C/C=C/C=O.F: barrier 253 ± 2 kJ/mol   ΔE 23 ± 2 kJ/mol  (loss of hydrogen fluoride)
- C=C/C=C\C=O.F: barrier 259 ± 2 kJ/mol   ΔE 26 ± 2 kJ/mol  (loss of hydrogen fluoride)
- FC1=COCCC1: barrier 282 ± 2 kJ/mol   ΔE -19 ± 2 kJ/mol
- CC1CC(F)=CO1: barrier 291 ± 2 kJ/mol   ΔE -3 ± 2 kJ/mol
- FC1C=CCOC1: barrier 307 ± 2 kJ/mol   ΔE -11 ± 2 kJ/mol
- O[C@@H]1CC=C[C@H]1F: barrier 308 ± 9 kJ/mol   ΔE -44 ± 2 kJ/mol
- C=CC/C(F)=C\O: barrier 310 ± 2 kJ/mol   ΔE 37 ± 2 kJ/mol  ([1,3] hydrogen shift)
- C=CCC=C=O.F: barrier 334 ± 2 kJ/mol   ΔE 48 ± 2 kJ/mol  (loss of hydrogen fluoride)

From NC(=O)CC(F)c1ccc(C(F)(F)F)cc1
- N=C(O)CC(F)c1ccc(C(F)(F)F)cc1: barrier 202 ± 5 kJ/mol   ΔE 50 ± 5 kJ/mol  ([1,3] hydrogen shift)

From C=C(C)CC(F)COC
- C=C(C)/C=C/COC.F: barrier 258 ± 3 kJ/mol   ΔE 43 ± 3 kJ/mol  (loss of hydrogen fluoride)
- C=C(C)/C=C\COC.F: barrier 264 ± 3 kJ/mol   ΔE 60 ± 3 kJ/mol  (loss of hydrogen fluoride)
- C=C(C)C/C=C/OC.F: barrier 272 ± 3 kJ/mol   ΔE 52 ± 3 kJ/mol  (loss of hydrogen fluoride)
- C=C(C)CC(=C)F.CO: barrier 324 ± 3 kJ/mol   ΔE 61 ± 3 kJ/mol  (loss of methanol)